Calculated reaction energies (gas phase, electronic energies; products apart; from a machine-learned potential, ±1 kcal/mol)

From O=C(O)CC(=O)/C=C/c1ccncc1
- C=C(O)/C=C/c1ccncc1.O=C=O: ΔE +1.5 kcal/mol  (loss of carbon dioxide)
- O=C1CC(=O)OC(c2ccncc2)C1: ΔE -2.1 kcal/mol
- O.O=C=CC(=O)/C=C/c1ccncc1: ΔE +29.6 kcal/mol  (loss of water)